Computed reactions, easiest found (gas phase, no zero-point energy; reactants and products apart; closed-shell steps only)

CC1SC=C1C(Br)=C=O
* C/C=C(/C=S)C(Br)=C=O, barrier 104 ± 3 kJ/mol; energy change -2 ± 3 kJ/mol
* C[C@H]1S[C@H]2C(=O)C(Br)=C21, barrier 130 ± 3 kJ/mol; energy change 53 ± 3 kJ/mol
* C/C=C(\C=S)C(Br)=C=O, barrier 133 ± 3 kJ/mol; energy change 6 ± 3 kJ/mol
C[SiH2]/N=C/CCO
* C=CN[SiH2]C.C=O, barrier 145 ± 2 kJ/mol; energy change 89 ± 2 kJ/mol
* C=C/C=N/[SiH2]C.O, barrier 270 ± 2 kJ/mol; energy change 57 ± 2 kJ/mol
* C[SiH2]N/C=C/CO, barrier 291 ± 2 kJ/mol; energy change 5 ± 2 kJ/mol
* C[SiH3].N#CCCO, barrier 312 ± 2 kJ/mol; energy change 99 ± 2 kJ/mol
NOC1C=NBCO1
* B1CO[C@H]2ON[C@H]2N1, barrier 161 ± 2 kJ/mol; energy change -73 ± 2 kJ/mol
* NO/C=C\NBC=O, barrier 296 ± 2 kJ/mol; energy change -49 ± 2 kJ/mol
C[Si@H]1S[C@](C)(Cl)O[C@@H]1F
* CC(=S)O[C@H](F)[Si@@H](C)Cl, barrier 123 ± 3 kJ/mol; energy change -45 ± 3 kJ/mol
* C=C1O[C@H](F)[Si@@H](C)S1.Cl, barrier 155 ± 3 kJ/mol; energy change 74 ± 3 kJ/mol
* C=C(Cl)O[C@H](F)[Si@@H](C)S, barrier 228 ± 3 kJ/mol; energy change 77 ± 3 kJ/mol
* CC(=S)Cl.C[Si@H]1O[C@@H]1F, barrier 241 ± 3 kJ/mol; energy change 169 ± 3 kJ/mol
* C=C(Cl)S[Si@H](C)[C@H](O)F, barrier 275 ± 3 kJ/mol; energy change 61 ± 3 kJ/mol
C/C=N/C(F)C1=CC1(C)C
* C/C=N/[C@H]1[C@@H]2C(C)(C)[C@@]12F, barrier 238 ± 3 kJ/mol; energy change 19 ± 3 kJ/mol
* C=C/N=C/C1=CC1(C)C.F, barrier 292 ± 3 kJ/mol; energy change 50 ± 3 kJ/mol
* C.C/C=N/C(F)=C1C=C\1C, barrier 365 ± 3 kJ/mol; energy change 85 ± 3 kJ/mol
C/C=C(/C)C(O)(O)ON
* C/C=C(/C)C(=O)O.NO, barrier 77 ± 3 kJ/mol; energy change -6 ± 3 kJ/mol
* CCC(C)=C(O)O.N=O, barrier 223 ± 3 kJ/mol; energy change 144 ± 3 kJ/mol
* CC[C@]1(C)O[C@]1(O)ON, barrier 261 ± 3 kJ/mol; energy change 45 ± 3 kJ/mol
C[BH2-]N(C#[NH+])COC(C)=O
* CBN(C=N)COC(C)=O, barrier 58 ± 3 kJ/mol; energy change -184 ± 3 kJ/mol
C[C@H]1N[C@@H](C)C(C)(C)C[C@@H]1F
* CC1=CCC(C)(C)C(C)N1.F, barrier 269 ± 3 kJ/mol; energy change 36 ± 3 kJ/mol
* C=CNC(C)C(C)(C)CCF, barrier 412 ± 9 kJ/mol; energy change 106 ± 3 kJ/mol
CNC(=N)C=O.FC1=NC1Cl
* CN(C(=N)C=O)C1(F)C=N1.Cl, barrier 43 ± 4 kJ/mol; energy change -26 ± 3 kJ/mol
* CNC(=N)COC1(F)N=C1Cl, barrier 159 ± 3 kJ/mol; energy change -60 ± 3 kJ/mol
* CNC(=N)C(O)N1C(F)=C1Cl, barrier 160 ± 3 kJ/mol; energy change 123 ± 3 kJ/mol
* C/N=C(/C=O)NN1[C@@H](Cl)[C@H]1F, barrier 256 ± 3 kJ/mol; energy change 7 ± 3 kJ/mol
CC#C[SiH2]C(=N)C(C)C
* CC1=C[SiH2]C(C(C)C)=N1, barrier 316 ± 9 kJ/mol; energy change -87 ± 3 kJ/mol
* C/C=C1/N=C(C(C)C)[SiH2]1, barrier 379 ± 3 kJ/mol; energy change -4 ± 3 kJ/mol
* CC#C[SiH2]C#N.CCC, barrier 436 ± 9 kJ/mol; energy change -9 ± 3 kJ/mol
CC1CBC(=O)O1
* CC1CBO1.[C-]#[O+], barrier 69 ± 2 kJ/mol; energy change -42 ± 2 kJ/mol
* CC(=O)C[BH2-]C#[O+], barrier 117 ± 2 kJ/mol; energy change -21 ± 2 kJ/mol
CCC(CC)C(=S)S
* C=C.CCC=C(S)S, barrier 232 ± 2 kJ/mol; energy change 151 ± 2 kJ/mol
* CCC(CC)=C(S)S, barrier 272 ± 2 kJ/mol; energy change 33 ± 2 kJ/mol
* CCC(=C=S)CC.S, barrier 294 ± 2 kJ/mol; energy change 124 ± 2 kJ/mol
* CCCCC.S=C=S, barrier 318 ± 2 kJ/mol; energy change -7 ± 2 kJ/mol
* CCC1CCC1=S.S, barrier 368 ± 2 kJ/mol; energy change 123 ± 2 kJ/mol